Loss of carbon dioxide, calculated barrier and reaction energy (electronic energies, gas phase; products apart; closed-shell steps only; ±3 kJ/mol)

(barrier, reaction energy; kJ/mol)
O=C(O)C1C=CNC=C1 → C1=CCNC=C1.O=C=O: 231, -5
CC[C@@](N)(Cl)[C@H](Br)C(=O)O → CCC(N)(Cl)CBr.O=C=O: 252, -39
CC(N)PCC(=O)O → CPC(C)N.O=C=O: 301, -21
O=C(O)C1C=CNC=C1 → C1=CNC=CC1.O=C=O: 305, -18
CC1(C)C(=O)NC1(F)C(=O)O → CC1(C)C(=O)NC1F.O=C=O: 327, -34